Computed reactions, easiest found (electronic energies, gas phase; reactants and products apart; closed-shell steps only)

C/C=N/CBr.CNC(=O)S
  CN[C@@](O)(S)[C@@H](C)/N=C/Br   barrier 54.0 ± 0.7 kcal/mol   ΔE 9.4 ± 0.7 kcal/mol  (addition)

C#CC(=N)Br.NC1=CBCC1
  C#CC(=[NH2+])C1[BH-](Br)CCC1=N   barrier 27.8 ± 0.8 kcal/mol   ΔE -33.1 ± 0.8 kcal/mol
  N=C(Br)/C=C/C1BCCC1=N   barrier 27.9 ± 0.8 kcal/mol   ΔE -31.3 ± 0.8 kcal/mol  (addition)
  C=C(C(=N)Br)C1BCC=C1N   barrier 30.3 ± 0.8 kcal/mol   ΔE -30.6 ± 0.8 kcal/mol  (addition)
  C#C[C@@](N)(Br)[C@H]1BCCC1=N   barrier 31.4 ± 0.8 kcal/mol   ΔE -4.5 ± 0.8 kcal/mol  (addition)
  C=C=C(Br)NB1C=C(N)CC1   barrier 36.9 ± 0.8 kcal/mol   ΔE -53.1 ± 0.8 kcal/mol  (addition)
  C#CC(Br)[NH+]1[BH-]2CC=C(N)C21   barrier 43.5 ± 0.8 kcal/mol   ΔE -2.9 ± 0.8 kcal/mol
  N[C@@]12C=C=C(Br)N[C@@H]1BCC2   barrier 45.0 ± 0.8 kcal/mol   ΔE 5.3 ± 0.8 kcal/mol  ([4+2] cycloaddition)

CC(Br)(C=C=S)CC=O
  CC1=CC(=S)OC(Br)C1   barrier 22.4 ± 0.7 kcal/mol   ΔE -21.6 ± 0.6 kcal/mol
  Br.CC(=C=C=S)CC=O   barrier 38.3 ± 2.1 kcal/mol   ΔE 26.2 ± 0.6 kcal/mol  (loss of hydrogen bromide)
  CC1(Br)C=COC(=S)C1   barrier 48.0 ± 0.6 kcal/mol   ΔE -17.8 ± 0.6 kcal/mol
  C=COC(=S)/C=C(/C)Br   barrier 52.3 ± 0.6 kcal/mol   ΔE 3.5 ± 0.6 kcal/mol  ([3,3] sigmatropic shift)
  C#CS.C=C(Br)CC=O   barrier 63.2 ± 0.6 kcal/mol   ΔE 42.7 ± 0.6 kcal/mol

Cl[C@@H]1[C@@H]2NC=NN12
  Cl/C=C1\NC=NN1   barrier 48.2 ± 0.5 kcal/mol   ΔE -24.9 ± 0.5 kcal/mol

CB1C(C)=C1C(C)O
  CBCC#CC(C)O   barrier 63.9 ± 0.6 kcal/mol   ΔE 21.4 ± 0.6 kcal/mol
  C=CC1=C(C)B1C.O   barrier 68.3 ± 0.6 kcal/mol   ΔE 12.6 ± 0.6 kcal/mol  (loss of water)
  C=C1B(C)/C1=C\C.O   barrier 69.0 ± 0.6 kcal/mol   ΔE 38.2 ± 0.6 kcal/mol  (loss of water)
  C=C1B(C)/C1=C/C.O   barrier 69.7 ± 0.6 kcal/mol   ΔE 37.8 ± 0.6 kcal/mol  (loss of water)
  C=B/C(=C/C)C(C)O   barrier 73.8 ± 0.6 kcal/mol   ΔE 20.1 ± 0.6 kcal/mol
  C=B/C(C)=C/C(C)O   barrier 74.4 ± 0.6 kcal/mol   ΔE 23.1 ± 0.6 kcal/mol
  CB1[C@@H](C)[C@]12O[C@@H]2C   barrier 85.2 ± 0.6 kcal/mol   ΔE 38.6 ± 0.6 kcal/mol
  C.C=C1B(C)/C1=C\O   barrier 85.2 ± 2.1 kcal/mol   ΔE 39.5 ± 0.6 kcal/mol  (loss of methane)
  CB1C=C1C.CC=O   barrier 87.7 ± 0.6 kcal/mol   ΔE 16.9 ± 0.6 kcal/mol  (loss of acetaldehyde)

CC(C)CC(C)N(S)CN
  C=N.CC(C)CC(C)NS   barrier 63.9 ± 0.7 kcal/mol   ΔE 21.2 ± 0.7 kcal/mol